Calculated relative energies of isomers, kcal/mol (gas phase, electronic energies; best shapes found)

isomer,energy
CS[C@]1(ON)CC=NC[C@@H]1C,0.0
C=C/N=C/[C@H](C)[C@H](ON)SC,18.1 ± 0.8
C=N/C=C\C(CC)(ON)SC,24.9 ± 0.8

isomer,energy
CCC(=O)SC#CN(O)C=O,0.0
CCC(=O)SC=C=[N+]([O-])C=O,14.3 ± 0.8
C/C=C(\O)SC#CN(O)C=O,15.5 ± 0.8
CCC(=O)[S+]=C=CN([O-])C=O,27.4 ± 2.2

isomer,energy
COC1C(=O)CSN1C,0.0
C/N=C(/OC)C(O)C=S,1.0 ± 0.7
CN(C)S/C=C(/O)C=O,3.6 ± 0.7
CNC(OC)C(=O)C=S,6.6 ± 0.6
COC1C(O)=CSN1C,6.7 ± 0.6
C=N[C@H](OC)[C@@H](O)C=S,10.2 ± 0.7
CO[C@H]1N(C)[C@]1(O)C=S,22.8 ± 0.7

isomer,energy
CCC(F)(Cl)C=C=N,0.0
CCC(Cl)=C=C(N)F,11.1 ± 0.6
CCC(F)=C=C(N)Cl,12.2 ± 0.6
CC(F)(C#CN)CCl,12.9 ± 0.6
CCC(F)(Cl)C#CN,14.3 ± 0.6

isomer,energy
C=C[C@H](C)[Si@@](C)(N)C[SiH2]O,0.0
C=C(CC)O[Si](C)(N)C[SiH3],11.0 ± 0.7
CC(=O)[C@H](C)[Si@@](C)(N)C[SiH3],24.2 ± 0.7
C=C(O)[C@H](C)[Si@@](C)(N)C[SiH3],35.6 ± 0.7

isomer,energy
O=C1C=C(S)CC1=O,0.0
O=C1CC=C(S)C1=O,1.0 ± 0.6
O=C1C[C@H]2S[C@H]2C1=O,4.1 ± 0.6
O=C1C(O)=C[C@H]2S[C@@H]12,5.1 ± 0.6
O=C1C=CC(S)C1=O,6.9 ± 0.6
O=C1CC2[C-]3[S+]2C13O,53.2 ± 0.6